Calculated reactions, lowest barriers found (gas phase, no zero-point energy; reactants and products apart; ±0.8 kcal/mol)

Reactant: CSC(C)=O.O[C@H]1C(=S)[C@@H]1Cl
Product: CS[C@](C)(O)SC1=C(Cl)[C@H]1O
Barrier: 30 kcal/mol
Reaction energy: 2 kcal/mol

Reactant: CSC(C)=O.O[C@H]1C(=S)[C@@H]1Cl
Product: CC(=O)O[C@H]1C(=S)[C@@H]1Cl.CS
Barrier: 39 kcal/mol
Reaction energy: -2 kcal/mol